Easiest reactions found, calculated (electronic energies, gas phase; products apart; closed-shell steps only; machine-learned potential, ±3 kJ/mol)

# C/C=C(\CNN)[Si](C)(O)O

| product | reaction energy (kJ/mol) | barrier (kJ/mol) |
|---|---|---|
| C=C[C-](C[NH2+]N)[Si](C)(O)O | 159 | 183 |
| C/C=C\CNN.C[Si](=O)O | 186 | 247 |
| C.C/C=C1\CN[NH2+][Si]1([O-])O | 68 | 278 |
| CC[C@@]1(CNN)O[Si@]1(C)O | 106 | 292 |
| C/C=C(\C=N)[Si](C)(O)O.N | -81 | 293 |
| C/C(=C\CNN)[Si](C)(O)O | 9 | 347 |